Calculated reaction path (gas phase, electronic energies; from a machine-learned potential, ±0.6 kcal/mol)

O=CCC(Br)B(O)O → OB1O[C@H](O)C[C@@H]1Br

Start (Å)
C -1.09 0.03 -0.71
C 0.43 -0.08 -0.78
Br 0.91 -1.46 -2.09
C -1.54 1.20 0.14
O -2.47 1.14 0.91
B 1.10 -0.39 0.63
O 0.94 0.59 1.56
O 1.77 -1.53 0.94
H -1.54 -0.88 -0.31
H -1.49 0.19 -1.71
H 0.85 0.84 -1.19
H -0.99 2.14 -0.01
H 1.32 0.36 2.41
H 1.82 -2.13 0.20

Saddle point (Å), 47 kcal/mol above the start
C -0.98 0.11 -0.72
C 0.50 -0.20 -0.96
Br 0.78 -1.76 -2.08
C -1.04 1.04 0.48
O -1.70 0.71 1.54
B 1.09 -0.34 0.50
O 0.50 0.60 1.31
O 1.98 -1.24 0.96
H -1.52 -0.80 -0.45
H -1.46 0.57 -1.58
H 0.98 0.63 -1.50
H -0.87 2.10 0.28
H -0.51 0.43 1.92
H 2.25 -1.86 0.27

Product (Å), -2 kcal/mol from the start
C -0.93 0.06 -0.65
C 0.50 -0.26 -1.07
Br 0.68 -1.88 -2.13
C -0.76 0.79 0.68
O -1.84 0.50 1.50
B 1.21 -0.35 0.34
O 0.46 0.31 1.27
O 2.37 -0.93 0.68
H -1.48 -0.86 -0.44
H -1.50 0.64 -1.37
H 0.92 0.53 -1.69
H -0.64 1.87 0.56
H -1.73 0.99 2.32
H 2.76 -1.42 -0.04

Changing bonds at start, saddle and product (Å; atoms numbered as listed): O7–H13 0.96, 1.20, 2.52; C4–O7 2.92, 1.81, 1.43; O5–H13 4.15, 1.29, 0.96


C#CCCCBr.[Cl-] → C#CCCCCl.[Br-] (substitution at carbon)

Start (Å)
C -0.04 -0.71 -0.21
C -1.44 -1.13 0.17
Br -1.54 -1.65 2.07
C 0.32 0.65 0.39
C 1.72 1.00 0.15
C 2.88 1.26 -0.04
H 0.68 -1.47 0.07
H -0.04 -0.60 -1.30
H -2.16 -0.33 0.01
H -1.75 -2.03 -0.36
H 0.14 0.64 1.47
H -0.34 1.39 -0.07
H 3.90 1.50 -0.23
Cl -2.28 1.35 -1.86

Saddle point (Å), 12 kcal/mol above the start
C -0.06 -0.59 -0.28
C -1.52 -0.86 -0.08
Br -1.37 -1.97 2.12
C 0.33 0.75 0.35
C 1.74 1.06 0.18
C 2.91 1.31 0.03
H 0.52 -1.39 0.17
H 0.14 -0.57 -1.35
H -2.16 -0.16 0.42
H -1.97 -1.75 -0.48
H 0.09 0.71 1.41
H -0.28 1.53 -0.11
H 3.95 1.52 -0.10
Cl -2.27 0.28 -2.03

Product (Å), -6 kcal/mol from the start
C -0.11 -0.55 -0.46
C -1.60 -0.75 -0.51
Br -1.10 -1.48 2.89
C 0.28 0.73 0.27
C 1.71 1.00 0.19
C 2.90 1.19 0.11
H 0.30 -1.40 0.10
H 0.31 -0.56 -1.47
H -2.05 -0.62 0.47
H -1.87 -1.72 -0.91
H -0.03 0.63 1.31
H -0.26 1.58 -0.17
H 3.95 1.36 0.06
Cl -2.38 0.46 -1.63

Changing bonds at start, saddle and product (Å; atoms numbered as listed): C2–Br3 1.98, 2.46, 3.52; C2–Cl14 3.32, 2.38, 1.81


O=CCC(Br)c1cccs1 → Br.O=C/C=C/c1cccs1 (loss of hydrogen bromide)

Start (Å)
C -0.72 1.55 -0.70
C 0.46 0.60 -0.64
Br 0.92 0.09 -2.50
C -0.37 2.91 -1.24
O 0.75 3.35 -1.29
C 0.23 -0.62 0.17
C 1.13 -1.25 0.98
C 0.59 -2.40 1.61
C -0.71 -2.63 1.26
S -1.28 -1.45 0.16
H -1.09 1.71 0.32
H -1.54 1.12 -1.27
H 1.35 1.11 -0.30
H -1.23 3.52 -1.57
H 2.14 -0.90 1.12
H 1.14 -3.04 2.30
H -1.36 -3.42 1.59

Saddle point (Å), 41 kcal/mol above the start
C -0.74 1.47 -0.88
C 0.32 0.75 -0.24
Br 0.37 -0.44 -3.03
C -0.47 2.92 -1.14
O 0.60 3.44 -0.99
C 0.18 -0.42 0.48
C 1.23 -1.16 1.05
C 0.78 -2.32 1.68
C -0.59 -2.47 1.58
S -1.34 -1.20 0.74
H -1.75 1.26 -0.55
H -0.64 0.94 -1.94
H 1.32 1.16 -0.36
H -1.33 3.50 -1.52
H 2.26 -0.85 0.98
H 1.42 -3.04 2.17
H -1.19 -3.28 1.97

Product (Å), 11 kcal/mol from the start
C -0.73 1.74 -0.50
C 0.27 1.02 0.05
Br -0.16 -1.03 -3.27
C -0.47 3.09 -1.04
O 0.62 3.61 -1.06
C 0.16 -0.31 0.60
C 1.20 -1.07 1.09
C 0.79 -2.34 1.54
C -0.55 -2.53 1.39
S -1.33 -1.17 0.71
H -1.75 1.37 -0.54
H -0.08 0.01 -2.30
H 1.26 1.46 0.06
H -1.35 3.62 -1.44
H 2.22 -0.71 1.11
H 1.46 -3.09 1.95
H -1.13 -3.40 1.65

Bond lengths, start to saddle to product (Å; atoms in order): C1–H12 1.09, 1.19, 2.59; C2–Br3 1.98, 3.03, 3.92; Br3–H12 2.94, 2.03, 1.42